Calculated reactions, lowest barriers found (gas phase, no zero-point energy; relative to separate molecules; ±3 kJ/mol)

reactant: N.O=C1C=C(OC(F)(F)F)C(=O)O1
product: NC(=O)/C=C(/OC(F)(F)F)C(=O)O
barrier: 108 kJ/mol
reaction energy: -47 kJ/mol

reactant: N.O=C1C=C(OC(F)(F)F)C(=O)O1
product: NC(=O)/C(=C\C(=O)O)OC(F)(F)F
barrier: 127 kJ/mol
reaction energy: -49 kJ/mol

reactant: N.O=C1C=C(OC(F)(F)F)C(=O)O1
product: NC1(O)OC(=O)C=C1OC(F)(F)F
barrier: 150 kJ/mol
reaction energy: -29 kJ/mol

reactant: CN(C)C1=CC(=O)OC1=O.N
product: CN(C)/C(=C/C(N)=O)C(=O)O
barrier: 123 kJ/mol
reaction energy: -21 kJ/mol

reactant: CN(C)C1=CC(=O)OC1=O.N
product: CN(C)C1=CC(N)(O)OC1=O
barrier: 169 kJ/mol
reaction energy: 5 kJ/mol

reactant: CN(C)C1=CC(=O)OC1=O.N
product: C[N+](C)=C(CC(N)=O)C(=O)[O-]
barrier: 255 kJ/mol
reaction energy: -12 kJ/mol

reactant: CN(C)C1=CC(=O)OC1=O.N
product: CN(C)C1(N)C=C(O)OC1=O
barrier: 324 kJ/mol
reaction energy: 68 kJ/mol